Lowest calculated barriers found (gas phase, no zero-point energy; ±0.6 kcal/mol)

C/C=C(/CC)C(C)SN

| product | barrier (kcal/mol) | reaction energy (kcal/mol) | kind |
|---|---|---|---|
| C/C=C(\CC)C(C)[NH2+][S-] | 33 | 15 | [2,3] sigmatropic shift |
| CC[C@H]1[C@@H](C)NS[C@@H]1C | 82 | -10 |  |